Computed activation energies (gas phase, no zero-point energy; relative to separate molecules; machine-learned potential)

Reactant: CSCC(=O)Cl.O=P(O)(O)O
Product: CSCC(=O)OP(=O)(O)O.Cl
Barrier: 11 ± 1 kcal/mol

Reactant: CSCC(=O)Cl.O=P(O)(O)O
Product: CSC(O)(Cl)COP(=O)(O)O
Barrier: 35 ± 1 kcal/mol

Reactant: CSCC(=O)Cl.O=P(O)(O)O
Product: OC1(Cl)CSCP(O)(O)(O)O1
Barrier: 74 ± 1 kcal/mol

---

Reactant: O=C(Cl)C[SiH3].c1ccncc1
Product: O=C(Cl)C[SiH2]C1C=CCN=C1
Barrier: 42 ± 1 kcal/mol

Reactant: O=C(Cl)C[SiH3].c1ccncc1
Product: O=C(Cl)C[SiH2]C1C=CCC=N1
Barrier: 43 ± 1 kcal/mol

Reactant: O=C(Cl)C[SiH3].c1ccncc1
Product: O=C(Cl)C[SiH2]N1C=CCC=C1
Barrier: 49 ± 1 kcal/mol

Reactant: O=C(Cl)C[SiH3].c1ccncc1
Product: O=C(Cl)[C@H]([SiH3])[C@@H]1C=CCN=C1
Barrier: 67 ± 1 kcal/mol

---

Reactant: O=C(Cl)CC1CCC1.c1ccncc1
Product: Cl[C@]1(CC2CCC2)O[C@@H]2C=C[C@H]1C=N2
Barrier: 44 ± 1 kcal/mol

Reactant: O=C(Cl)CC1CCC1.c1ccncc1
Product: Cl[C@]1(CC2CCC2)O[C@@H]2C=C[C@H]1N=C2
Barrier: 46 ± 1 kcal/mol

Reactant: O=C(Cl)CC1CCC1.c1ccncc1
Product: O=C(Cl)[C@H](C1CCC1)[C@H]1C=CCN=C1
Barrier: 67 ± 1 kcal/mol

Reactant: O=C(Cl)CC1CCC1.c1ccncc1
Product: O=C(Cl)CC1(C2C=CCC=N2)CCC1
Barrier: 75 ± 1 kcal/mol

---

Reactant: O=C(Cl)CCF.c1ccncc1
Product: FCC[C@]1(Cl)O[C@@H]2C=C[C@H]1C=N2
Barrier: 41 ± 1 kcal/mol

Reactant: O=C(Cl)CCF.c1ccncc1
Product: FCC[C@]1(Cl)O[C@@H]2C=C[C@H]1N=C2
Barrier: 49 ± 1 kcal/mol

Reactant: O=C(Cl)CCF.c1ccncc1
Product: Cl.O=C(CCF)c1ccccn1
Barrier: 49 ± 1 kcal/mol

Reactant: O=C(Cl)CCF.c1ccncc1
Product: FCCC1(Cl)OC2C=CN1C=C2
Barrier: 60 ± 1 kcal/mol

Reactant: O=C(Cl)CCF.c1ccncc1
Product: FC/C=C(/Cl)OC1C=CC=NC1
Barrier: 60 ± 1 kcal/mol

Reactant: O=C(Cl)CCF.c1ccncc1
Product: FC/C=C(/Cl)OC1C=NC=CC1
Barrier: 63 ± 1 kcal/mol

Reactant: O=C(Cl)CCF.c1ccncc1
Product: O=C(Cl)[C@H](CF)[C@H]1C=CCC=N1
Barrier: 63 ± 1 kcal/mol

Reactant: O=C(Cl)CCF.c1ccncc1
Product: O=C(Cl)C[C@H](F)[C@H]1C=CCN=C1
Barrier: 73 ± 1 kcal/mol

Reactant: O=C(Cl)CCF.c1ccncc1
Product: O=C(Cl)C(CF)N1C=CCC=C1
Barrier: 76 ± 2 kcal/mol

---

Reactant: C=CCCC(=O)Cl.c1ccncc1
Product: O=C(Cl)CC[C@H]1C[C@@H]2C=C[C@H]1C=N2
Barrier: 30 ± 1 kcal/mol

Reactant: C=CCCC(=O)Cl.c1ccncc1
Product: O=C(Cl)CC[C@H]1C[C@@H]2C=C[C@H]1N=C2
Barrier: 33 ± 1 kcal/mol

Reactant: C=CCCC(=O)Cl.c1ccncc1
Product: O=C(Cl)C/C=C\CC1C=CN=CC1
Barrier: 54 ± 1 kcal/mol

Reactant: C=CCCC(=O)Cl.c1ccncc1
Product: O=C(Cl)C/C=C/CN1C=CC=CC1
Barrier: 57 ± 1 kcal/mol

Reactant: C=CCCC(=O)Cl.c1ccncc1
Product: C=CC[C@H](C(=O)Cl)[C@H]1C=CCC=N1
Barrier: 66 ± 1 kcal/mol

---

Reactant: O=C(Cl)Cc1ccco1.c1ccncc1
Product: O=C(Cl)CC1=C[C@H]2[C@@H]3C=C[C@@H](N=C3)[C@H]2O1
Barrier: 37 ± 1 kcal/mol

Reactant: O=C(Cl)Cc1ccco1.c1ccncc1
Product: O=C(Cl)C[C@]12OC=C[C@H]1[C@@H]1C=C[C@H]2C=N1
Barrier: 38 ± 1 kcal/mol

---

Reactant: C=C(C)CC(=O)Cl.c1ccncc1
Product: C[C@]1(CC(=O)Cl)C[C@H]2C=C[C@@H]1C=N2
Barrier: 31 ± 1 kcal/mol

Reactant: C=C(C)CC(=O)Cl.c1ccncc1
Product: C[C@]1(CC(=O)Cl)C[C@H]2C=C[C@@H]1N=C2
Barrier: 32 ± 1 kcal/mol

Reactant: C=C(C)CC(=O)Cl.c1ccncc1
Product: C/C(=C\C(=O)Cl)CC1CC=CC=N1
Barrier: 48 ± 1 kcal/mol

---

Reactant: O=C(Cl)Cc1ccncc1.c1cc[nH]c1
Product: O=C(Cl)CC1=C[C@H]2N=C[C@@H]1[C@H]1NC=C[C@H]12
Barrier: 38 ± 1 kcal/mol

---

Reactant: CC(=O)Cl.c1cc[nH]c1
Product: CC(=O)[C@H]1C=C[C@@H](Cl)N1
Barrier: 26 ± 1 kcal/mol

Reactant: CC(=O)Cl.c1cc[nH]c1
Product: CC(=O)n1cccc1.Cl
Barrier: 29 ± 1 kcal/mol

Reactant: CC(=O)Cl.c1cc[nH]c1
Product: C[C@]1(Cl)O[C@H]2C=C[C@@H]1N2
Barrier: 32 ± 1 kcal/mol

Reactant: CC(=O)Cl.c1cc[nH]c1
Product: C=C(Cl)OC1CC=CN1
Barrier: 46 ± 1 kcal/mol

Reactant: CC(=O)Cl.c1cc[nH]c1
Product: C[C@](O)(Cl)[C@H]1C=CN=C1
Barrier: 50 ± 1 kcal/mol

Reactant: CC(=O)Cl.c1cc[nH]c1
Product: CC(O)(Cl)n1cccc1
Barrier: 50 ± 1 kcal/mol

---

Reactant: CSCC(=O)Cl.c1cc[nH]c1
Product: CSCC(=O)n1cccc1.Cl
Barrier: 29 ± 1 kcal/mol

Reactant: CSCC(=O)Cl.c1cc[nH]c1
Product: CSC[C@]1(Cl)O[C@H]2C=C[C@@H]1N2
Barrier: 31 ± 1 kcal/mol

Reactant: CSCC(=O)Cl.c1cc[nH]c1
Product: CS/C=C(\Cl)OC1CC=CN1
Barrier: 42 ± 1 kcal/mol

Reactant: CSCC(=O)Cl.c1cc[nH]c1
Product: CSC[C@](O)(Cl)[C@H]1C=CN=C1
Barrier: 49 ± 1 kcal/mol

Reactant: CSCC(=O)Cl.c1cc[nH]c1
Product: CSCC(O)(Cl)n1cccc1
Barrier: 50 ± 1 kcal/mol

---

Reactant: O=CCC(=O)Cl.c1cc[nH]c1
Product: C1=CC[NH+]=C1.O=C(Cl)/C=C\[O-]
Barrier: 34 ± 1 kcal/mol

Reactant: O=CCC(=O)Cl.c1cc[nH]c1
Product: O=C/C=C(\Cl)OC1CC=CN1
Barrier: 37 ± 1 kcal/mol

Reactant: O=CCC(=O)Cl.c1cc[nH]c1
Product: O=C(Cl)C[C@H](O)[C@H]1C=CN=C1
Barrier: 42 ± 1 kcal/mol

Reactant: O=CCC(=O)Cl.c1cc[nH]c1
Product: O=CC[C@](O)(Cl)[C@@H]1C=CN=C1
Barrier: 46 ± 1 kcal/mol

Reactant: O=CCC(=O)Cl.c1cc[nH]c1
Product: O=CC[C@](O)(Cl)[C@H]1C=CN=C1
Barrier: 51 ± 1 kcal/mol

---

Reactant: NC(=O)CC(=O)Cl.c1cc[nH]c1
Product: C1=CCN=C1.N/C(O)=C/C(=O)Cl
Barrier: 30 ± 1 kcal/mol

Reactant: NC(=O)CC(=O)Cl.c1cc[nH]c1
Product: O=C(Cl)CC(=O)NC1CC=CN1
Barrier: 57 ± 1 kcal/mol